Computed reactant, transition state and product (gas phase, electronic energies; ±0.6 kcal/mol)

NC12CCN1CO2 → C=NCCC(N)=O

15
reactant, positions in Å
N 1.69 -0.73 -0.86
C 0.42 -0.38 -0.39
C -0.25 0.84 -1.01
C -0.73 1.20 0.41
N 0.08 0.09 1.02
C -0.72 -1.13 1.10
O -0.40 -1.54 -0.25
H 2.31 0.06 -0.93
H 2.11 -1.46 -0.30
H 0.46 1.55 -1.44
H -1.02 0.60 -1.74
H -1.80 1.09 0.58
H -0.41 2.18 0.78
H -0.33 -1.86 1.81
H -1.79 -0.97 1.25

15
transition state, 17.0 kcal/mol above the reactant
N 1.61 -0.80 -1.10
C 0.48 -0.48 -0.50
C -0.16 0.85 -0.82
C -0.74 1.21 0.54
N -0.09 0.25 1.42
C -0.70 -0.98 1.28
O -0.25 -1.52 -0.11
H 2.17 -0.11 -1.56
H 2.00 -1.72 -0.94
H 0.61 1.55 -1.14
H -0.87 0.70 -1.64
H -1.84 1.12 0.56
H -0.49 2.23 0.83
H -0.30 -1.75 1.95
H -1.80 -1.00 1.26

15
product, -41.2 kcal/mol relative to the reactant
N 1.61 -0.94 -1.44
C 0.33 -0.66 -1.08
C 0.03 0.80 -0.82
C -0.92 0.94 0.36
N -0.23 0.55 1.58
C -0.67 -0.49 2.16
O -0.52 -1.52 -1.01
H 2.34 -0.25 -1.33
H 1.87 -1.90 -1.56
H 0.94 1.36 -0.63
H -0.44 1.20 -1.72
H -1.82 0.34 0.18
H -1.21 1.99 0.46
H -0.17 -0.83 3.06
H -1.53 -1.06 1.80

Changing bonds at start, saddle and product (Å; atoms numbered as listed): C2–N5 1.53, 2.13, 2.98; C6–O7 1.44, 1.56, 3.34


CC1=C=C(C)C(=S)CC1 → C=C1CCC2(S)C(C)=C12

19
reactant, positions in Å
C -0.70 -2.52 -0.34
C 0.10 -1.26 -0.31
C -0.12 -0.17 -1.03
C -0.14 1.13 -0.71
C 0.03 2.29 -1.65
C -0.20 1.35 0.75
S -0.49 2.81 1.41
C 0.20 0.15 1.62
C 1.00 -0.94 0.86
H -0.06 -3.38 -0.56
H -1.14 -2.70 0.65
H -1.49 -2.47 -1.08
H 0.21 1.93 -2.66
H -0.87 2.91 -1.65
H 0.85 2.92 -1.33
H -0.71 -0.30 2.01
H 0.75 0.54 2.47
H 1.97 -0.54 0.54
H 1.18 -1.80 1.50

19
transition state, 37.7 kcal/mol above the reactant
C -1.37 -1.94 -0.05
C -0.14 -1.33 -0.27
C -0.03 -0.20 -1.07
C 0.13 1.09 -0.89
C 0.51 2.29 -1.67
C -0.21 0.86 0.53
S -1.81 0.79 1.12
C 0.87 0.15 1.35
C 0.94 -1.31 0.80
H -1.42 -2.76 0.66
H -1.85 -0.74 0.77
H -2.12 -1.92 -0.83
H 0.74 2.02 -2.69
H -0.30 3.01 -1.66
H 1.38 2.76 -1.22
H 0.60 0.16 2.40
H 1.83 0.65 1.23
H 1.92 -1.55 0.39
H 0.71 -2.05 1.57

19
product, 18.5 kcal/mol relative to the reactant
C -0.28 -2.48 -1.04
C -0.14 -1.39 -0.29
C -0.64 -0.04 -0.53
C -0.29 1.20 -0.77
C 0.38 2.16 -1.67
C -0.50 0.86 0.67
S -1.90 1.50 1.59
C 0.69 0.24 1.41
C 0.57 -1.27 1.06
H 0.16 -3.42 -0.73
H -2.31 0.33 2.11
H -0.84 -2.46 -1.96
H 0.53 1.72 -2.66
H -0.21 3.07 -1.77
H 1.34 2.44 -1.25
H 0.66 0.41 2.48
H 1.63 0.64 1.03
H 1.53 -1.78 1.04
H -0.05 -1.76 1.81

Changing bonds at start, saddle and product (Å; atoms numbered as listed): C1–H11 1.09, 1.54, 4.69; C3–C6 2.34, 1.93, 1.50; S7–H11 5.60, 1.57, 1.34